Reactions found by calculation (gas phase, electronic energies; relative to separate molecules; machine-learned potential)

reactant: O=C1N[C:1](=[O:2])C=C1F.[BrH:3]
product: O=C1N[C:1]([OH:2])([Br:3])C=C1F
bonds: broken Br3–H4; formed C1–Br3, O2–H4
reaction energy: +3.3 ± 0.6 kcal/mol
barrier: 17.8 ± 0.6 kcal/mol

reactant: O=C1C=C(F)[C:2](=[O:1])N1.[BrH:3]
product: O=C1C=C(F)[C:2]([OH:1])([Br:3])N1
bonds: broken Br3–H4; formed O1–H4, C2–Br3
reaction energy: +1.1 ± 0.7 kcal/mol
barrier: 18.7 ± 0.6 kcal/mol

reactant: O=C1C(F)=C[C:2](=O)[NH:1]1.[BrH:3]
product: O=C(/C(F)=C\[C:2](=O)[Br:3])[NH2:1]
bonds: broken N1–C2, Br3–H4; formed N1–H4, C2–Br3
reaction energy: +2.2 ± 0.6 kcal/mol
barrier: 27.9 ± 0.6 kcal/mol

reactant: O=C1NC(=O)[C:2](F)=[CH:1]1.[BrH:3]
product: O=C1NC(=O)[C:2](F)([Br:3])[CH2:1]1
bonds: broken Br3–H4; formed C1–H4, C2–Br3
reaction energy: -18.5 ± 0.6 kcal/mol
barrier: 39.1 ± 0.7 kcal/mol

reactant: O=C1NC(=O)[C:2](F)=[CH:1]1.[BrH:3]
product: O=C1NC(=O)[C@@H:2](F)[C@@H:1]1[Br:3]
bonds: broken Br3–H4; formed C1–Br3, C2–H4
reaction energy: -15.3 ± 0.7 kcal/mol
barrier: 50.3 ± 2.1 kcal/mol


reactant: CC(C1=[CH:1]C(=O)NC1=O)=[CH2:2].[BrH:3]
product: C/C(=C1\C(=O)NC(=O)[CH2:1]1)[CH2:2][Br:3]
bonds: broken Br3–H4; formed C1–H4, C2–Br3
reaction energy: -19.4 ± 0.8 kcal/mol
barrier: 25.6 ± 0.8 kcal/mol

reactant: CC(C1=[CH:1]C(=O)NC1=O)=[CH2:2].[BrH:3]
product: CC(=C1C(=O)NC(=O)[CH:1]1[Br:3])[CH3:2]
bonds: broken Br3–H4; formed C1–Br3, C2–H4
reaction energy: -17.9 ± 0.8 kcal/mol
barrier: 30.3 ± 0.8 kcal/mol

reactant: C[C:1](C1=CC(=O)NC1=O)=[CH2:2].[BrH:3]
product: C[C:1](C1=CC(=O)NC1=O)([CH3:2])[Br:3]
bonds: broken Br3–H4; formed C1–Br3, C2–H4
reaction energy: -18.2 ± 0.8 kcal/mol
barrier: 31.2 ± 2.2 kcal/mol

reactant: CC(C1=[CH:1]C(=O)NC1=O)=[CH2:2].[BrH:3]
product: C/C(=C1/C(=O)NC(=O)[CH2:1]1)[CH2:2][Br:3]
bonds: broken Br3–H4; formed C1–H4, C2–Br3
reaction energy: -19.8 ± 0.8 kcal/mol
barrier: 36.2 ± 0.8 kcal/mol

reactant: C[C:1](C1=CC(=O)NC1=O)=[CH2:2].[BrH:3]
product: C[CH:1](C1=CC(=O)NC1=O)[CH2:2][Br:3]
bonds: broken Br3–H4; formed C1–H4, C2–Br3
reaction energy: -17.4 ± 0.8 kcal/mol
barrier: 42.2 ± 0.8 kcal/mol


reactant: C#CCC1=CC(=O)N[C:2]1=[O:1].[BrH:3]
product: C#CCC1=CC(=O)N[C:2]1([OH:1])[Br:3]
bonds: broken Br3–H4; formed O1–H4, C2–Br3
reaction energy: +2.1 ± 0.8 kcal/mol
barrier: 24.3 ± 0.8 kcal/mol

reactant: C#CC[C:2]1=[CH:1]C(=O)NC1=O.[BrH:3]
product: C#CC[C:2]1([Br:3])C(=O)NC(=O)[CH2:1]1
bonds: broken Br3–H4; formed C1–H4, C2–Br3
reaction energy: -17.9 ± 0.8 kcal/mol
barrier: 42.2 ± 0.8 kcal/mol

reactant: O=C1C=C(C[C:3]#[CH:4])[C:2](=[O:1])N1.[BrH:5]
product: O=C1C=C2C[C:3](=[CH2:4])[O:1][C:2]2([Br:5])N1
bonds: broken Br5–H6; formed O1–C3, C2–Br5, C4–H6
reaction energy: -17.1 ± 0.8 kcal/mol
barrier: 43.5 ± 2.1 kcal/mol

reactant: O=C1C=C(C[C:1]#[CH:2])C(=O)N1.[BrH:3]
product: O=C1C=C(C/[CH:1]=[CH:2]/[Br:3])C(=O)N1
bonds: broken Br3–H4; formed C1–H4, C2–Br3
reaction energy: -30.7 ± 0.8 kcal/mol
barrier: 44.8 ± 0.8 kcal/mol

reactant: C#CC[C:2]1=[CH:1]C(=O)NC1=O.[BrH:3]
product: C#CC[C@@H:2]1C(=O)NC(=O)[C@H:1]1[Br:3]
bonds: broken Br3–H4; formed C1–Br3, C2–H4
reaction energy: -16.0 ± 0.8 kcal/mol
barrier: 47.1 ± 0.8 kcal/mol


reactant: O=C1C=C(CCO)[C:2](=[O:1])N1.[BrH:3]
product: O=C1C=C(CCO)[C:2]([OH:1])([Br:3])N1
bonds: broken Br3–H4; formed O1–H4, C2–Br3
reaction energy: +0.9 ± 0.8 kcal/mol
barrier: 13.4 ± 0.8 kcal/mol

reactant: O=C1NC(=O)[C:2](CCO)=[CH:1]1.[BrH:3]
product: O=C1NC(=O)[C:2](CCO)([Br:3])[CH2:1]1
bonds: broken Br3–H4; formed C1–H4, C2–Br3
reaction energy: -18.0 ± 0.8 kcal/mol
barrier: 35.0 ± 0.8 kcal/mol